Computed reactant, transition state and product (electronic energies, gas phase; machine-learned potential, ±2 kJ/mol)

O=C(Cl)SC1C=C1O → O=C(S)Cl.O=C1C=C1

Start (Å)
O -1.664 0.152 -1.907
C -1.047 -0.861 -1.857
Cl -1.027 -2.014 -3.208
S -0.047 -1.461 -0.554
C -0.272 -0.085 0.605
C 0.234 1.297 0.253
C 0.911 0.626 1.120
O 1.950 0.543 1.946
H -1.168 -0.215 1.203
H 0.016 2.138 -0.373
H 1.913 -0.297 2.410

Saddle point (Å), 111 kJ/mol above the start
O -0.290 0.121 -1.787
C -0.073 -1.046 -1.589
Cl 0.407 -2.037 -3.025
S -0.143 -1.942 -0.125
C -0.823 0.352 1.234
C -0.626 1.533 0.550
C 0.435 0.772 0.907
O 1.687 0.498 0.828
H -1.494 -0.300 1.755
H -1.034 2.346 -0.019
H 1.752 -0.477 0.910

Product (Å), +5 kJ/mol from the start
O -0.469 -1.098 -1.347
C 0.201 -2.068 -1.191
Cl -0.032 -3.512 -2.201
S 1.480 -2.336 -0.040
C -1.074 1.274 0.339
C -0.542 2.439 0.754
C 0.233 1.257 0.882
O 1.246 0.678 1.205
H -1.920 0.788 -0.117
H -0.704 3.501 0.842
H 1.378 -1.101 0.516

Changing bonds at start, saddle and product (Å; atoms numbered as listed): S4–C5 1.81, 2.75, 4.44; O8–H11 0.96, 0.98, 1.91; S4–H11 3.74, 2.61, 1.36